Lowest calculated barriers found (gas phase, electronic energies; reactants and products apart; ±3 kJ/mol)

Start: C=C(CN)/C(C)=C(/C)P(C)S

| product | barrier (kJ/mol) | reaction energy (kJ/mol) | kind |
|---|---|---|---|
| CC1=C(CN)CC1(C)P(C)S | 153 | 6 | ring closure (ring of 4) |
| C=C(/C(C)=C(\C)CN)P(C)S | 288 | 0 | [1,5] hydrogen shift |
| C=C(CN)C(=C)C(C)P(C)S | 335 | 6 | [1,3] hydrogen shift |


Start: CC(N)NCN.N=CC1(O)CC1

| product | barrier (kJ/mol) | reaction energy (kJ/mol) | kind |
|---|---|---|---|
| C[C@@H](N)NCN[C@@H](N)C1(O)CC1 | 188 | -64 | addition |


Start: C[C@@H](C=O)S[C@@H](O)CO

| product | barrier (kJ/mol) | reaction energy (kJ/mol) | kind |
|---|---|---|---|
| CC(S)C=O.O=CCO | 212 | 55 |  |
| C/C(=C/O)SC(O)CO | 281 | 9 | [1,3] hydrogen shift |
| C=C(O)SC(C)C=O.O | 307 | 35 | loss of water |
| CCSC(CO)OC=O | 311 | -30 |  |
| C/C(=C\O)SC(O)CO | 312 | 24 | [1,3] hydrogen shift |
| C=O.CC(C=O)SCO | 420 | 93 | loss of formaldehyde |